Calculated reactions (gas phase, electronic energies; ±0.7 kcal/mol)

Start: CSC(=N)C1=C(O)CCS1
  CS/C(N)=C1\SCCC1=O   activation energy 2.9 kcal/mol
  C=S.N=C=C1SCCC1O   activation energy 63.2 kcal/mol
  CS/C(N)=C1\SCC=C1O   activation energy 65.1 kcal/mol
  C/C=C(/O)C(=S)C(=N)SC   activation energy 77.7 kcal/mol